Computed reactions, easiest found (gas phase, electronic energies; reactants and products apart; closed-shell steps only; from a machine-learned potential)

Reactions of C/N=C\SC
1. CS.[C-]#[N+]C; ΔE = 93 ± 2 kJ/mol, Ea = 259 ± 2 kJ/mol
2. C/N=C(/C)S; ΔE = -26 ± 1 kJ/mol, Ea = 290 ± 1 kJ/mol
3. C.C=NC=S; ΔE = 77 ± 1 kJ/mol, Ea = 297 ± 2 kJ/mol
4. C=NC.C=S; ΔE = 135 ± 1 kJ/mol, Ea = 342 ± 2 kJ/mol

* * *

Reactions of C/N=C/OC(C)=O.C=CN(C)C
1. C/N=C/CC(OC(C)=O)N(C)C; ΔE = -96 ± 4 kJ/mol, Ea = 155 ± 4 kJ/mol

* * *

Reactions of C=COC.C=NCc1ccc(F)cc1
1. C=NC[C@]12C=C[C@](F)(C=C1)C[C@@H]2OC; ΔE = 1 ± 4 kJ/mol, Ea = 159 ± 4 kJ/mol

* * *

Reactions of C=C1/C(=N/N)NC1CN=S
1. [NH2+]=NC1=C2CN([S-])CC2N1; ΔE = 46 ± 9 kJ/mol, Ea = 103 ± 9 kJ/mol
2. C=C1/C(=N/N)NC1/C=N\S; ΔE = -63 ± 9 kJ/mol, Ea = 237 ± 9 kJ/mol